Isomers, calculated energies in kcal/mol (electronic energies, gas phase; best shapes found; ±0.6 kcal/mol)

isomer,energy
N#CCC(O)CC#N,0
N#CCC1CC(=N)O1,14
N#C[C@H]1C(=N)C[C@@H]1O,23
N#CCC(O)C=C=N,26

---

isomer,energy
[O-][N+]#CC(O)N1BO1,0
O=[N+]=C=C(O)N1[BH2-]O1,4
BN([O-])C(O)=C=[N+]=O,28